Reactions found by calculation (gas phase, no zero-point energy; reactants and products apart; closed-shell steps only)

Br[C@@:4]12CO[C@@H:3]1[C@H:2]2[Cl:1]>>Br[C:4]1=[CH:2][CH:3]([Cl:1])OC1
broken Cl1–C2, C3–C4; formed Cl1–C3
Ea = 101 ± 9 kJ/mol, reaction energy -166 ± 2 kJ/mol

Cl[C@@H]1[C@H:1]2[O:2][CH2:3][C@@:4]12Br>>ClC([CH:1]=[O:2])[C:4](Br)=[CH2:3]
broken C1–C4, O2–C3
Ea = 149 ± 9 kJ/mol, reaction energy -145 ± 2 kJ/mol

Cl[C@@H:1]1[C@H:2]2O[CH2:3][C@@:4]12Br>>Cl/[CH:1]=[C:4](\Br)[CH:2]1O[CH2:3]1
broken C1–C2, C3–C4; formed C2–C3
Ea = 233 ± 2 kJ/mol, reaction energy -64 ± 2 kJ/mol

Cl[C@@H]1[C@H:1]2[O:2][CH2:3][C@@:4]12Br>>ClC1[CH:1]=[C:4]1Br.[O:2]=[CH2:3]
broken C1–O2, C3–C4
Ea = 288 ± 9 kJ/mol, reaction energy +97 ± 2 kJ/mol

Cl[C@H:1]1[C@]2(Br)C[O:3][C@@H:2]21>>Cl[C:1]1=[CH:2]C1(Br)C[OH:3]
broken C1–H4, C2–O3; formed O3–H4
Ea = 304 ± 2 kJ/mol, reaction energy +4 ± 2 kJ/mol

C=C(F)C[C@@H:1]([Cl:2])[C@@H:3]1C[C@H]1O>>C=C(F)C/[CH:1]=[C:3]1/CC1O.[ClH:2]
broken C1–Cl2, C3–H4; formed Cl2–H4
Ea = 281 ± 3 kJ/mol, reaction energy +124 ± 3 kJ/mol

O[C@@H]1C[C@H:4]1[C@H:3](Cl)[CH2:2]C(F)=[CH2:1]>>FC([CH3:1])=[CH2:2].OC1C/[C:4]1=[CH:3]\Cl
broken C2–C3, C4–H5; formed C1–H5
Ea = 288 ± 3 kJ/mol, reaction energy +151 ± 3 kJ/mol

C=C(F)C[C@@H](Cl)[C@@H]1[CH2:1][C@H:2]1[OH:3]>>C=C(F)C[C@@H](Cl)[C@H]([CH3:1])[CH:2]=[O:3]
broken C1–C2, O3–H4; formed C1–H4
Ea = 305 ± 3 kJ/mol, reaction energy -70 ± 3 kJ/mol

C=C(F)C[C@@H](Cl)[C@@H:1]1C[C@H:2]1[OH:3]>>C=C(F)CC(Cl)[CH2:1]C[CH:2]=[O:3]
broken C1–C2, O3–H4; formed C1–H4
Ea = 314 ± 3 kJ/mol, reaction energy -68 ± 3 kJ/mol

F[C:2](C[C@@H](Cl)[C@@H]1C[C@H]1[OH:3])=[CH2:1]>>F[C@@H:2]1C[C@@H](Cl)[C@@H]2C[C@H]2[O:3][CH2:1]1
broken O3–H4; formed C1–O3, C2–H4
Ea = 374 ± 3 kJ/mol, reaction energy +21 ± 3 kJ/mol

C/C(=[N:1]\C)[O:2][CH2:3]Cl>>CC([N:1](C)[CH2:3]Cl)=[O:2]
broken O2–C3; formed N1–C3
Ea = 238 ± 2 kJ/mol, reaction energy -81 ± 2 kJ/mol

C/[N:1]=[C:2](\C)[O:3][CH2:4]Cl>>C[NH:1][C:2]C.Cl[CH:4]=[O:3]
broken C2–O3, C4–H5; formed N1–H5
Ea = 320 ± 2 kJ/mol, reaction energy +194 ± 2 kJ/mol

C/[N:1]=C(/OCCl)[CH3:2]>>C[NH:1]C(OCCl)=[CH2:2]
broken C2–H3; formed N1–H3
Ea = 360 ± 2 kJ/mol, reaction energy +48 ± 2 kJ/mol

CC[C:1](=C=[C:2](C)Cl)[CH2:3][CH3:4]>>CC[C:1]#C[CH:2](C)Cl.[CH2:3]=[CH2:4]
broken C1–C3, C4–H5; formed C2–H5
Ea = 251 ± 3 kJ/mol, reaction energy +124 ± 3 kJ/mol

N=C([SiH2]C[NH2:3])[CH:1]=[O:2]>>N=C1[SiH2]C[NH:3][CH:1]1[OH:2]
broken N3–H4; formed C1–N3, O2–H4
Ea = 211 ± 2 kJ/mol, reaction energy -14 ± 2 kJ/mol

NC[SiH2][C:2](=[NH:1])[CH:3]=O>>NC[SiH2][C:2]#[N:1].[H:4][H:5].[O+]#[C-:3]
broken N1–H4, C2–C3, C3–H5; formed H4–H5
Ea = 243 ± 2 kJ/mol, reaction energy +41 ± 2 kJ/mol

NC[SiH2:3][C:2](C=O)=[NH:1]>>NC[Si@@H:3]1[NH:1][C@H:2]1C=O
broken Si3–H4; formed N1–Si3, C2–H4
Ea = 254 ± 2 kJ/mol, reaction energy -6 ± 2 kJ/mol

NC[SiH2:2]C(C=O)=[NH:1]>>NC/[SiH:2]=C(\C=O)[NH2:1]
broken Si2–H3; formed N1–H3
Ea = 262 ± 2 kJ/mol, reaction energy +66 ± 2 kJ/mol

N=C([CH:1]=[O:2])[SiH2:3]CN>>N=C1[CH2:1][O:2][SiH:3]1CN
broken Si3–H4; formed C1–H4, O2–Si3
Ea = 295 ± 2 kJ/mol, reaction energy -59 ± 2 kJ/mol

CC(/[CH:1]=[CH:2]/C=C=O)[CH3:3]>>C[C@@H]1[CH2:1][C@H:2](C=C=O)[CH2:3]1
broken C3–H4; formed C1–H4, C2–C3
Ea = 331 ± 8 kJ/mol, reaction energy +29 ± 1 kJ/mol

SC1=NN/C(=C/[NH2:1])C(=[O:2])C1>>SC1=NNC(C=[NH:1])=C([OH:2])C1
broken N1–H3; formed O2–H3
Ea = 43 ± 3 kJ/mol, reaction energy +24 ± 3 kJ/mol

Br[C:2]1=C([SH:1])CO1.NCn1o[nH]ss[c:3]1=[O:4]>>NCN1ONSS[C@@H:3]1[O:4][C@@:2]1(Br)OCC1=[S:1]
broken S1–H5; formed C2–O4, H5–C3
Ea = 142 ± 4 kJ/mol, reaction energy -40 ± 4 kJ/mol

Br[C:2]1=C([SH:1])CO1.NCn1o[nH]ss[c:3]1=[O:4]>>NCN1ONSS[C@@:3]1([C@@:2]1(Br)OCC1=[S:1])[OH:4]
broken S1–H5; formed C2–C3, H5–O4
Ea = 145 ± 5 kJ/mol, reaction energy -41 ± 4 kJ/mol

NCn1o[nH:3]ssc1=O.S[C:1]1=[C:2](Br)OC1>>NCn1o[n:3]([C@@:2]2(Br)OC[C@@H:1]2S)ssc1=O
broken N3–H4; formed C1–H4, C2–N3
Ea = 155 ± 4 kJ/mol, reaction energy -135 ± 4 kJ/mol

NCn1o[nH]ss[c:3]1=[O:4].SC1=[C:1](Br)O[CH2:2]1>>NCN1ONSS[C@H:3]1[O:4][C@@:1]1(Br)O[CH:2]=C1S
broken C2–H5; formed C1–O4, H5–C3
Ea = 250 ± 4 kJ/mol, reaction energy -17 ± 4 kJ/mol

N[CH2:3]n1o[nH]ssc1=O.SC1=[C:1](Br)[O:2]C1>>N[C:3]n1o[nH]ssc1=O.S/C(C[OH:2])=[CH:1]\Br
broken C1–O2, C3–H4, C3–H5; formed C1–H4, O2–H5
Ea = 293 ± 5 kJ/mol, reaction energy -23 ± 4 kJ/mol

CC(C=N)[CH:1]=[O:2].F/C([CH3:3])=[CH:4]/SS>>C[C@@H](C=N)[C@@H:1]([OH:2])[C@@H:4](SS)C(F)=[CH2:3]
broken C3–H5; formed C1–C4, O2–H5
Ea = 129 ± 4 kJ/mol, reaction energy -59 ± 4 kJ/mol

CC(C=N)[CH:1]=[O:2].F/C([CH3:3])=[CH:4]/SS>>C[C@@H](C=N)[C@H:1]([OH:2])[C@@H:4](SS)C(F)=[CH2:3]
broken C3–H5; formed C1–C4, O2–H5
Ea = 140 ± 4 kJ/mol, reaction energy -55 ± 4 kJ/mol

CC(C=O)[CH:1]=[NH:2].F/C([CH3:3])=[CH:4]/SS>>C[C@H](C=O)[C@H:1]([NH2:2])[C@H:4](SS)C(F)=[CH2:3]
broken C3–H5; formed C1–C4, N2–H5
Ea = 149 ± 4 kJ/mol, reaction energy -68 ± 4 kJ/mol

CC(C=N)[CH:1]=[O:2].F/C([CH3:3])=[CH:4]/SS>>C[C@@H](C=N)[CH2:1][O:2][C@H:4](SS)C(F)=[CH2:3]
broken C3–H5; formed C1–H5, O2–C4
Ea = 192 ± 4 kJ/mol, reaction energy -10 ± 4 kJ/mol

CC/[CH:1]=N/[CH2:2]C.C[C:4](CN=O)=[CH2:3]>>CC[C@H:1](/N=[CH:2]/C)[CH2:3][C@@H:4](C)CN=O
broken C2–H5; formed C1–C3, H5–C4
Ea = 135 ± 4 kJ/mol, reaction energy -100 ± 4 kJ/mol

CC/N=C/C[CH3:1].C[C:3](CN=O)=[CH2:2]>>CC/N=C/C[CH2:1][CH2:2][CH:3](C)CN=O
broken C1–H4; formed C1–C2, H4–C3
Ea = 379 ± 4 kJ/mol, reaction energy -91 ± 4 kJ/mol

N=[C:2]1CN[O:3]1.O=[CH:1]C(F)Cl>>N=[CH:2]CN[O:3][C:1](=O)C(F)Cl
broken C1–H4, C2–O3; formed C1–O3, H4–C2
Ea = 197 ± 3 kJ/mol, reaction energy -127 ± 3 kJ/mol

CC1=[C:1]=NC=CC(C)=[N:2]1>>CC1=CC=N[C:1]2=C(C)[N:2]12
formed C1–N2
Ea = 114 ± 3 kJ/mol, reaction energy +112 ± 3 kJ/mol

CC1=NC(C)=[C:1]=NC=[CH:2]1>>CC1=NC(C)=[C:1]2N=C[CH:2]12
formed C1–C2
Ea = 167 ± 3 kJ/mol, reaction energy +26 ± 3 kJ/mol

CC1=[C:1]=NC=C[C:2](C)=N1>>CC1=N[C:2]2(C)C=CN=[C:1]12
formed C1–C2
Ea = 190 ± 3 kJ/mol, reaction energy -15 ± 3 kJ/mol

CC1=NC([CH3:1])=C=[N:2][CH:3]=C1>>C/C(C=[CH2:3])=N/C(C#[N:2])=[CH2:1]
broken C1–H4, N2–C3; formed C3–H4
Ea = 254 ± 3 kJ/mol, reaction energy -96 ± 3 kJ/mol